Computed reactions and their energies (gas phase, no zero-point energy; reactants and products apart; closed-shell steps only; machine-learned potential)

Reactant: C=CO.N#CCC1=CC(=O)NC1=O
Product: N#CC[C@@H]1C(=O)NC(=O)[C@H]1CC=O
Reaction energy: -1.35 ± 0.04 eV

Reactant: C/C(CCN=O)=N/N
Product: C=C(CCN[O-])N=[NH2+]
Reaction energy: +1.11 ± 0.09 eV

Reactant: C/C(CCN=O)=N/N
Product: C/C(=C\CN[O-])N=[NH2+]
Reaction energy: +1.12 ± 0.09 eV

Reactant: C/C(CCN=O)=N/N
Product: C/C(C/C=N/O)=N/N
Reaction energy: -0.72 ± 0.02 eV

Reactant: C/C(CCN=O)=N/N
Product: C=C(CCN=O)NN
Reaction energy: +0.51 ± 0.02 eV

Reactant: CS.O=CC1=CC(=O)NC1=O
Product: CSC(O)C1=CC(=O)NC1=O
Reaction energy: -0.76 ± 0.03 eV

Reactant: CS.O=CC1=CC(=O)NC1=O
Product: CSC(C(N)=O)C(=C=O)C=O
Reaction energy: 0.00 ± 0.03 eV

Reactant: CS.O=CC1=CC(=O)NC1=O
Product: CSC1(C=O)CC(=O)NC1=O
Reaction energy: -1.09 ± 0.03 eV

Reactant: CS.O=CC1=CC(=O)NC1=O
Product: O=C1NC(=O)C(CS)/C1=C\O
Reaction energy: -1.15 ± 0.03 eV

Reactant: N#CCC#[O+]
Product: [NH+]#CC=C=O
Reaction energy: -0.73 ± 0.02 eV

Reactant: N#CCC#[O+]
Product: N#CC1C=[O+]1
Reaction energy: +2.12 ± 0.02 eV

Reactant: N#CCC#[O+]
Product: N#CC1=[O+]C1
Reaction energy: +2.06 ± 0.02 eV

Reactant: N#CCC#[O+]
Product: N#CC=C=[OH+]
Reaction energy: +1.64 ± 0.02 eV

Reactant: FCC(S)=C=CC1CSC1
Product: FCC(=S)/C=C\C1CSC1
Reaction energy: -0.60 ± 0.03 eV

Reactant: FCC(S)=C=CC1CSC1
Product: FCC1=C(CC2CSC2)S1
Reaction energy: +0.56 ± 0.03 eV

Reactant: FCC(S)=C=CC1CSC1
Product: C#CC(S)CF.C1=CSC1
Reaction energy: +1.34 ± 0.03 eV

Reactant: FCC(S)=C=CC1CSC1
Product: FCC#CC=C1CSC1.S
Reaction energy: +0.86 ± 0.03 eV

Reactant: FCC(S)=C=CC1CSC1
Product: C=C(S)C#CC1CSC1.F
Reaction energy: +0.42 ± 0.03 eV

Reactant: FCC(S)=C=CC1CSC1
Product: CF.S=C=C=CC1CSC1
Reaction energy: +1.00 ± 0.03 eV

Reactant: CC(S)(CC=S)SC=O
Product: CC(=S)CC=S.OC=S
Reaction energy: +0.84 ± 0.03 eV

Reactant: CC(S)(CC=S)SC=O
Product: C[C@@]1(SC=O)C[C@H](S)S1
Reaction energy: -0.15 ± 0.03 eV

Reactant: CC(S)(CC=S)SC=O
Product: C[C@]1(CC=S)S[C@@H](O)S1
Reaction energy: +0.16 ± 0.03 eV

Reactant: CC(S)(CC=S)SC=O
Product: C=C(S)CC=S.OC=S
Reaction energy: +1.01 ± 0.03 eV

Reactant: CC(S)(CC=S)SC=O
Product: CC(=S)CC=S.O=CS
Reaction energy: +0.80 ± 0.03 eV

Reactant: CC(S)(CC=S)SC=O
Product: C=C(S)SC=O.C=CS
Reaction energy: +1.12 ± 0.03 eV